Calculated reactions and barriers (electronic energies, gas phase; products apart; closed-shell steps only; from a machine-learned potential)

reactant: C=C[C@H:1]1CC[C@H:2]1[C@@H:3](C)O
product: C=C[CH2:1]CC/[CH:2]=[C:3](/C)O
bonds: broken C1–C2, C3–H4; formed C1–H4
reaction energy: -29 ± 2 kJ/mol
barrier: 245 ± 8 kJ/mol

reactant: C=C[C@H:1]1[CH2:2][CH2:3][C@H:4]1[C@@H](C)O
product: C=C/[CH:1]=[CH:4]\C(C)O.[CH2:2]=[CH2:3]
bonds: broken C1–C2, C3–C4
reaction energy: 86 ± 2 kJ/mol
barrier: 304 ± 8 kJ/mol

reactant: C=C[C@H]1CC[C@H:1]1[C@@H:2](C)[OH:3]
product: C=CC1CC/[C:1]1=[CH:2]/C.[OH2:3]
bonds: broken C1–H4, C2–O3; formed O3–H4
reaction energy: 60 ± 2 kJ/mol
barrier: 305 ± 2 kJ/mol

reactant: C=C[C@H:1]1CC[C@H:2]1[C@@H:3](C)[OH:4]
product: C=C[C@H:1]1CC[C@@H:2]([OH:4])[C@@H:3]1C
bonds: broken C1–C2, C3–O4; formed C1–C3, C2–O4
reaction energy: -79 ± 2 kJ/mol
barrier: 347 ± 8 kJ/mol

reactant: C=C[C@H]1CC[C@H]1[C@@H:1]([CH3:2])[OH:3]
product: C=C[C@H]1CC[C@H]1[CH:1]=[O:3].[CH4:2]
bonds: broken C1–C2, O3–H4; formed C2–H4
reaction energy: 53 ± 2 kJ/mol
barrier: 381 ± 2 kJ/mol


reactant: C[C@@H](CS)[C@@H:1]([OH:2])[F:3]
product: CC(CS)[CH:1]=[O:2].[FH:3]
bonds: broken C1–F3, O2–H4; formed F3–H4
reaction energy: 50 ± 2 kJ/mol
barrier: 191 ± 2 kJ/mol

reactant: C[C@H:1]([C@@H](O)F)[CH2:2][SH:3]
product: C[CH2:1]C(O)F.[CH2:2]=[S:3]
bonds: broken C1–C2, S3–H4; formed C1–H4
reaction energy: 117 ± 2 kJ/mol
barrier: 363 ± 2 kJ/mol

reactant: C[C@@H:1](CS)[C@H:2](F)[OH:3]
product: C[CH2:1]CS.F[CH:2]=[O:3]
bonds: broken C1–C2, O3–H4; formed C1–H4
reaction energy: 45 ± 2 kJ/mol
barrier: 385 ± 2 kJ/mol


reactant: C[CH:1]1[BH-:2]([N+:4]2(N)CC(Cl)[CH2:5]2)[S:3]1
product: C[CH:1]=[S:3].N[N:4]1CC(Cl)[CH2:5][BH:2]1
bonds: broken C1–B2, B2–S3, N4–C5; formed B2–C5
reaction energy: -21 ± 3 kJ/mol
barrier: 225 ± 9 kJ/mol


reactant: C[C:3](C)([N:2]=C=[CH2:1])[CH2:4]C=O
product: C([CH3:1])#[N:2].C[C:3](C)=[CH:4]C=O
bonds: broken N2–C3, C4–H5; formed C1–H5
reaction energy: -47 ± 3 kJ/mol
barrier: 147 ± 3 kJ/mol

reactant: C=[C:1]=N[C:2](C)(C)[CH2:3]C=[O:4]
product: C=[C:1](N=[C:2](C)C)[O:4]C=[CH2:3]
bonds: broken C2–C3; formed C1–O4
reaction energy: 27 ± 3 kJ/mol
barrier: 188 ± 3 kJ/mol

reactant: C=[C:1]=[N:2]C(C)(C)[CH2:3]C=[O:4]
product: C=[C:1]1[NH:2]C(C)(C)[CH:3]=C[O:4]1
bonds: broken C3–H5; formed C1–O4, N2–H5
reaction energy: -47 ± 3 kJ/mol
barrier: 228 ± 3 kJ/mol

reactant: C=C=NC(C)(C)[CH2:1]C=[O:2]
product: C=C=NC(C)(C)/[CH:1]=C/[OH:2]
bonds: broken C1–H3; formed O2–H3
reaction energy: 34 ± 3 kJ/mol
barrier: 292 ± 3 kJ/mol